[1,5] hydrogen shift, calculated (gas phase, no zero-point energy; closed-shell steps only; machine-learned potential)

(barrier, reaction energy; eV)
- CC1=C(C=O)C(Cl)C1 → C=C1CC(Cl)/C1=C/O: 1.59 ± 0.02, 0.39 ± 0.02
- C=C(CC)C1=C(C)CC1 → C=C1CC/C1=C(/C)CC: 1.81 ± 0.02, 0.09 ± 0.02
- NC#COC#CO → [NH2+]=C=COC#C[O-]: 2.46 ± 0.02, 0.04 ± 0.09
- C1=CCC2NC2=C1 → C1=CC2=C(CC1)N2: 2.66 ± 0.02, 1.01 ± 0.02